Computed barriers and reaction energies (electronic energies, gas phase; products apart)

reactant: CC1(C)CC(=[O:1])/C1=C\[NH2:2]
product: CC1(C)CC([OH:1])=C1C=[NH:2]
bonds: broken N2–H3; formed O1–H3
reaction energy: 10.1 ± 0.6 kcal/mol
barrier: 15.7 ± 0.6 kcal/mol

reactant: C[C:1]1(C)/C(=C/[NH2:4])C(=[O:3])[CH2:2]1
product: C[C:1](C)=C(C=[NH:4])C(=[CH2:2])[OH:3]
bonds: broken C1–C2, N4–H5; formed O3–H5
reaction energy: 10.1 ± 0.6 kcal/mol
barrier: 48.6 ± 0.7 kcal/mol

reactant: CC1(C)[CH2:1][C:2](=O)/[C:3]1=C\N
product: CC(C)([CH:1]=[C:2]=O)/[CH:3]=C/N
bonds: broken C1–H4, C2–C3; formed C3–H4
reaction energy: 11.6 ± 0.6 kcal/mol
barrier: 76.8 ± 0.7 kcal/mol

* * *

reactant: CC(C)=[C:1]=C(S)[O:2][CH2:3][NH2:4]
product: CC(C)=[CH:1]C(S)=[O:2].[CH2:3]=[NH:4]
bonds: broken O2–C3, N4–H5; formed C1–H5
reaction energy: -14.2 ± 0.7 kcal/mol
barrier: 28.1 ± 0.6 kcal/mol

reactant: CC(C)=[C:1]=C(OCN)[SH:2]
product: CC(C)=[CH:1]C(OCN)=[S:2]
bonds: broken S2–H3; formed C1–H3
reaction energy: -29.8 ± 0.7 kcal/mol
barrier: 36.7 ± 0.6 kcal/mol

reactant: CC(C)=C=[C:1]([SH:2])[O:3]CN
product: CC(C)=C=[C:1]=[S:2].NC[OH:3]
bonds: broken C1–O3, S2–H4; formed O3–H4
reaction energy: 11.5 ± 0.6 kcal/mol
barrier: 38.1 ± 0.6 kcal/mol

* * *

reactant: CC1=C(NN)[CH:1]([Cl:2])[SiH2:3][O:4]1
product: CC(/C(NN)=[CH:1]\[SiH2:3][Cl:2])=[O:4]
bonds: broken C1–Cl2, Si3–O4; formed Cl2–Si3
reaction energy: -13.9 ± 0.6 kcal/mol
barrier: 22.9 ± 0.6 kcal/mol

reactant: ClC1[SiH2]OC([CH3:1])=C1[NH:2][NH2:3]
product: ClC1[SiH2]OC(=[CH2:1])C1=[NH:2].[NH3:3]
bonds: broken C1–H4, N2–N3; formed N3–H4
reaction energy: -8.9 ± 0.6 kcal/mol
barrier: 51.2 ± 2.1 kcal/mol

reactant: C[C:1]1=C([NH:2]N)C(Cl)[SiH2]O1
product: C[C@H:1]1O[SiH2][C@H](Cl)/C1=[N:2]\N
bonds: broken N2–H3; formed C1–H3
reaction energy: -7.8 ± 0.6 kcal/mol
barrier: 66.8 ± 0.6 kcal/mol

reactant: NNC1=[C:2]([CH3:1])[O:3][SiH2]C1Cl
product: NNC(C(Cl)[SiH2][OH:3])=[C:2]=[CH2:1]
bonds: broken C1–H4, C2–O3; formed O3–H4
reaction energy: 19.5 ± 0.6 kcal/mol
barrier: 83.6 ± 0.6 kcal/mol

* * *

reactant: CCC=[C:1]=CS[NH2:2]
product: CC/C=[CH:1]/[CH-][S+]=[NH:2]
bonds: broken N2–H3; formed C1–H3
reaction energy: 1.6 ± 0.5 kcal/mol
barrier: 39.8 ± 0.5 kcal/mol

reactant: CC[CH:1]=C=[CH:2][S:3][NH2:4]
product: CC[CH2:1]C#[CH:2].[S:3]=[NH:4]
bonds: broken C2–S3, N4–H5; formed C1–H5
reaction energy: 41.6 ± 2.1 kcal/mol
barrier: 47.3 ± 0.5 kcal/mol

reactant: CC[CH:1]=C=C[S:2][NH2:3]
product: CC[C:1]#CC=[S:2].[NH3:3]
bonds: broken C1–H4, S2–N3; formed N3–H4
reaction energy: 8.6 ± 0.5 kcal/mol
barrier: 52.8 ± 0.5 kcal/mol

reactant: CCC=[C:1]=C[S:2][NH2:3]
product: CC/C=[C:1](\C=[S:2])[NH2:3]
bonds: broken S2–N3; formed C1–N3
reaction energy: -25.6 ± 0.5 kcal/mol
barrier: 52.9 ± 0.5 kcal/mol